Loss of methane, calculated (electronic energies, gas phase; products apart; closed-shell steps only; from a machine-learned potential)

reaction energy, barrier in kJ/mol
- C=COCCC(C)(N)O → C.C=COCCC(N)=O: -19 ± 3, 325 ± 3
- CC(=N)C(C)(N)SN → C.CC(=N)C(=N)SN: 34 ± 2, 425 ± 2
- C/N=C(\C)CC(C)C → C.C=CC/C(C)=N/C: 93 ± 2, 396 ± 9
- CCN[C@H](C)[C@@](C)(O)CNC → C.CCNC(C)C(=O)CNC: 38 ± 3, 357 ± 3
- CC[Si](C)(F)CN → C.CC/[Si](F)=C/N: 228 ± 2, 413 ± 2
- CN/C(N)=C(/OC=O)SC → C.C/N=C(\N)C(=S)OC=O: 31 ± 3, 236 ± 3
- COC(C=S)C(C)(C)O → C.COC(C=S)C(C)=O: 55 ± 3, 378 ± 3
- CS/C=C(\N)NO → C.N=C(C=S)NO: 53 ± 2, 270 ± 2
- CCC1=C(C)N(N)CC(C)=N1 → C.C=C1N=C(C)CN(N)C1=C: 85 ± 3, 328 ± 9
- C[C@H]1C[C@]12C[C@@]2(C)N → C.C[C@H]1C[C@]12CC2=N: 114 ± 2, 409 ± 9
- CC/N=C(\C)B(C)C → C.C=NC(=C)B(C)C: 79 ± 2, 318 ± 2
- CC/N=C(\CCl)C(C)=N → C.C=N/C(=C\Cl)C(C)=N: 95 ± 3, 338 ± 9